Calculated reaction path (electronic energies, gas phase; machine-learned potential, ±0.6 kcal/mol)

CC12CC=C1OC=CN2 → C=CC1=C(C)NC=CO1 (ring opening)

Start (Å)
C 0.11 1.49 -0.88
C 0.09 0.03 -0.49
C 1.11 -0.88 -1.25
C 1.82 -1.06 0.09
C 0.88 -0.35 0.73
O 0.51 -0.09 2.00
C -0.88 -0.00 2.07
C -1.70 -0.19 1.03
N -1.26 -0.49 -0.28
H -0.39 1.63 -1.84
H -0.41 2.09 -0.14
H 1.13 1.85 -0.97
H 0.65 -1.79 -1.63
H 1.66 -0.38 -2.04
H 2.68 -1.63 0.40
H -1.22 0.19 3.07
H -2.76 -0.15 1.19
H -1.92 -0.21 -0.98

Saddle point (Å), 30.6 kcal/mol above the start
C 0.26 1.55 -1.20
C -0.08 0.39 -0.31
C 1.34 -1.03 -1.16
C 1.79 -0.80 0.18
C 0.77 -0.11 0.74
O 0.34 -0.05 2.07
C -0.95 -0.54 2.15
C -1.82 -0.40 1.14
N -1.43 0.24 -0.05
H -0.22 1.44 -2.18
H -0.11 2.48 -0.76
H 1.33 1.61 -1.35
H 0.48 -1.68 -1.30
H 2.00 -0.95 -2.02
H 2.75 -1.04 0.62
H -1.18 -1.05 3.07
H -2.82 -0.78 1.20
H -2.11 0.73 -0.59

Product (Å), -9.0 kcal/mol from the start
C -0.16 1.24 -1.43
C -0.35 0.55 -0.12
C 2.24 -0.91 -1.21
C 1.87 -0.61 0.04
C 0.54 -0.24 0.50
O 0.30 -0.75 1.78
C -1.04 -0.85 2.09
C -1.96 -0.10 1.49
N -1.59 0.84 0.52
H -0.71 0.75 -2.23
H -0.52 2.26 -1.35
H 0.89 1.27 -1.70
H 1.53 -0.93 -2.02
H 3.27 -1.16 -1.43
H 2.61 -0.67 0.84
H -1.25 -1.57 2.86
H -3.01 -0.18 1.75
H -2.32 1.05 -0.15

Changing bonds at start, saddle and product (Å; atoms numbered as listed): C2–C3 1.56, 2.19, 3.17


C/N=C(/NC)C(C)CS → C=N/C(=C/C)NC.CS (loss of methanethiol)

Start (Å)
C -2.33 -0.86 0.89
N -1.68 -0.48 -0.34
C -0.41 -0.31 -0.39
N 0.17 -0.02 -1.61
C -0.70 0.31 -2.72
C 0.56 -0.41 0.78
C 2.00 -0.70 0.40
C 0.43 0.84 1.67
S 0.89 2.40 0.86
H -2.79 0.02 1.35
H -1.69 -1.34 1.64
H -3.14 -1.55 0.66
H 1.00 0.55 -1.54
H -1.36 1.15 -2.49
H -1.33 -0.55 -2.95
H -0.08 0.55 -3.58
H 0.21 -1.24 1.40
H 2.07 -1.59 -0.22
H 2.59 -0.87 1.31
H 2.46 0.12 -0.14
H -0.61 0.98 1.96
H 1.03 0.72 2.57
H 2.22 2.28 1.02

Saddle point (Å), 75.7 kcal/mol above the start
C -2.03 -0.71 0.65
N -1.36 -0.35 -0.51
C -0.01 -0.48 -0.47
N 0.67 0.05 -1.58
C -0.10 0.29 -2.79
C 0.72 -0.91 0.62
C 2.20 -0.81 0.69
C -0.78 1.32 2.11
S -0.84 2.34 0.73
H -1.64 0.04 1.50
H -1.78 -1.68 1.09
H -3.11 -0.57 0.55
H 1.53 -0.43 -1.76
H -0.84 1.07 -2.62
H -0.64 -0.60 -3.13
H 0.58 0.61 -3.57
H 0.19 -1.37 1.44
H 2.71 -1.62 0.16
H 2.55 -0.84 1.72
H 2.55 0.13 0.24
H -1.52 1.57 2.86
H 0.18 1.00 2.47
H 0.28 1.93 0.12

Product (Å), 25.9 kcal/mol from the start
C -2.12 -1.61 0.14
N -1.52 -0.55 -0.20
C -0.11 -0.58 -0.27
N 0.40 0.09 -1.38
C -0.32 -0.01 -2.64
C 0.66 -1.06 0.73
C 2.15 -0.98 0.72
C -0.63 2.14 2.02
S 0.20 3.08 0.71
H -1.51 1.64 1.63
H -1.59 -2.55 0.32
H -3.19 -1.59 0.26
H 1.39 -0.04 -1.48
H -1.32 0.39 -2.52
H -0.40 -1.03 -3.01
H 0.20 0.59 -3.38
H 0.15 -1.41 1.62
H 2.58 -1.32 -0.22
H 2.58 -1.61 1.51
H 2.50 0.04 0.90
H -0.93 2.87 2.77
H 0.05 1.42 2.47
H 0.29 2.07 -0.17

Bond lengths, start to saddle to product (Å; atoms in order): C1–H10 1.09, 1.20, 3.63; C6–C8 1.53, 3.07, 3.69; C8–H10 3.34, 1.66, 1.09